Computed reactions, easiest found (electronic energies, gas phase; reactants and products apart; closed-shell steps only)

From N#C/C(CS)=C(\N)C=O
1. N#CC1=C(N)C(O)SC1; Ea = 168 ± 3 kJ/mol; ΔE -49 ± 3 kJ/mol
2. N#CC(=C/S)/C(N)=C\O; Ea = 177 ± 3 kJ/mol; ΔE 63 ± 3 kJ/mol
3. N#C[C@H]1CS[C@@]1(N)C=O; Ea = 212 ± 9 kJ/mol; ΔE 18 ± 3 kJ/mol
4. C=C(C#N)/C(N)=C\OS; Ea = 225 ± 9 kJ/mol; ΔE 147 ± 3 kJ/mol
5. N=C=C(CS)C(=N)C=O; Ea = 229 ± 3 kJ/mol; ΔE 108 ± 3 kJ/mol
6. N#CC(C[S-])C(=[NH2+])C=O; Ea = 234 ± 9 kJ/mol; ΔE 174 ± 9 kJ/mol
7. C=C(C#N)C(N)=C=O.S; Ea = 253 ± 9 kJ/mol; ΔE 133 ± 3 kJ/mol
8. N#CC(=C=N)CS.[CH]O; Ea = 377 ± 3 kJ/mol; ΔE 420 ± 3 kJ/mol

From C1=NOC1.OCO/C=N/O
1. OCOC(NO)N1C=CO1; Ea = 181 ± 3 kJ/mol; ΔE 11 ± 3 kJ/mol
2. O/N=C/OCOC1CON1; Ea = 227 ± 3 kJ/mol; ΔE -20 ± 3 kJ/mol

From O=C=C1C=NNCN1O
1. O=C(O)C1=NCNN=C1; Ea = 111 ± 3 kJ/mol; ΔE -272 ± 3 kJ/mol
2. O=CC1=[N+]([O-])CNN=C1; Ea = 127 ± 3 kJ/mol; ΔE -59 ± 3 kJ/mol
3. O.O=C=C1C=NNC=N1; Ea = 204 ± 9 kJ/mol; ΔE -151 ± 3 kJ/mol
4. O=NCN/N=C\C#CO; Ea = 246 ± 3 kJ/mol; ΔE 185 ± 3 kJ/mol
5. C=N/N=C\C(=C=O)NO; Ea = 255 ± 3 kJ/mol; ΔE 33 ± 3 kJ/mol
6. O=C1C=CN=[NH+]CN1[O-]; Ea = 263 ± 3 kJ/mol; ΔE 26 ± 9 kJ/mol

From C/C=C\CCCl.SN1CCSC1
1. CCC(CCCl)SN1CCSC1; Ea = 153 ± 4 kJ/mol; ΔE -101 ± 4 kJ/mol
2. C[C@H](CCCCl)[C@@H]1CSCN1S; Ea = 368 ± 4 kJ/mol; ΔE -93 ± 4 kJ/mol

From CC1=COC2=CNC2(C)NN1
1. Cc1coc(C=N)c(C)[nH][nH]1; Ea = 99 ± 3 kJ/mol; ΔE -70 ± 3 kJ/mol
2. CC1=COC2=C[NH2+]C2(C)[N-]N1; Ea = 227 ± 3 kJ/mol; ΔE 190 ± 3 kJ/mol
3. CC1=CO[C@]23CN2[C@]3(C)NN1; Ea = 330 ± 4 kJ/mol; ΔE 81 ± 3 kJ/mol
4. C.CC1=COC2=CN=C2NN1; Ea = 400 ± 3 kJ/mol; ΔE 197 ± 3 kJ/mol

From CCC(CCl)=C1CCC1
1. C=C(CC)C1=CCC1.Cl; Ea = 182 ± 3 kJ/mol; ΔE 69 ± 3 kJ/mol

From ClC(OC1=CCNO1)P1CN1
1. O=C(O[C@H](Cl)P1CN1)[C@H]1CN1; Ea = 139 ± 9 kJ/mol; ΔE -173 ± 3 kJ/mol
2. Cl[C@H]1O[C@]2(CCNO2)N2CP12; Ea = 217 ± 3 kJ/mol; ΔE -117 ± 3 kJ/mol
3. Cl[C@H]1O[C@]2(CCNO2)[C@@H]2NP12; Ea = 281 ± 3 kJ/mol; ΔE -133 ± 3 kJ/mol

From OC(CS)CCF
1. C=CC(O)CS.F; Ea = 274 ± 2 kJ/mol; ΔE 66 ± 2 kJ/mol
2. CC(=O)CCF.S; Ea = 314 ± 2 kJ/mol; ΔE 29 ± 2 kJ/mol
3. OCC(S)CCF; Ea = 325 ± 2 kJ/mol; ΔE 11 ± 2 kJ/mol
4. FC/C=C\CS.O; Ea = 326 ± 2 kJ/mol; ΔE 77 ± 2 kJ/mol
5. CS.O=CCCF; Ea = 389 ± 2 kJ/mol; ΔE 75 ± 2 kJ/mol
6. CCF.O=CCS; Ea = 391 ± 2 kJ/mol; ΔE 69 ± 2 kJ/mol